Computed reactions and their energies (gas phase, electronic energies; products apart, ions in contact; closed-shell steps only; machine-learned potential)

Reactions of F/N=N/C(OF)=C1CC1
→ O=C(/N=N/F)C1(F)CC1: energy change -99.6 ± 0.6 kcal/mol  ([1,3] shift of a group)
→ C=C(CF)C(=O)/N=N/F: energy change -106.6 ± 0.6 kcal/mol
→ O=C1N=[N+](F)C12CC2.[F-]: energy change 12.9 ± 2.1 kcal/mol  (loss of fluoride)

* * *

Reactions of CC1=C2CCC(O2)S1
→ C/C([S-])=C1\CCC=[O+]1: energy change 1.5 ± 2.1 kcal/mol  (ring opening)
→ C[C@]12[C]O[C@H](CC1)S2: energy change -1.8 ± 0.6 kcal/mol  ([1,2] shift of a group)
→ CC1=C([O-])CCC=[S+]1: energy change -25.9 ± 0.6 kcal/mol  (ring opening)
→ C=C=C1CCC(S)O1: energy change -11.1 ± 0.6 kcal/mol
→ C=C1SC2CC=C1O2.[H][H]: energy change 42.7 ± 0.6 kcal/mol  (loss of hydrogen)

* * *

Reactions of C=C(N)[C@](N)(CF)[C@H](F)CF
→ CC(=N)[C@](N)(CF)[C@H](F)CF: energy change -1.5 ± 0.8 kcal/mol  ([1,3] hydrogen shift)
→ C/C(N)=C(\N)CF.F/C=C\F: energy change 31.7 ± 0.8 kcal/mol
→ C[C@]1(N)[C@H](F)[C@@H](F)[C@@]1(N)CF: energy change 1.5 ± 0.8 kcal/mol

* * *

Reactions of C=C([C@H](F)[C@H](C)F)[C@H](N)SC
→ C=C(C=N)[C@H](F)[C@H](C)F.CS: energy change 18.8 ± 0.8 kcal/mol  (loss of methanethiol)